Calculated reaction path (gas phase, electronic energies; ±0.7 kcal/mol)

COC1=C=CCC(C)NC1 → C=NC(C)CCC#COC

Start (Å)
C 3.49 -0.19 0.63
O 2.21 -0.14 1.25
C 1.20 -0.65 0.49
C 0.24 -1.41 0.98
C -1.07 -1.59 0.96
C -1.96 -0.41 0.67
C -1.24 0.66 -0.17
C -2.26 1.63 -0.76
N -0.41 0.09 -1.25
C 0.99 -0.09 -0.92
H 4.20 0.20 1.35
H 3.52 0.42 -0.27
H 3.76 -1.22 0.38
H -1.51 -2.58 1.03
H -2.82 -0.78 0.09
H -2.38 0.04 1.57
H -0.56 1.21 0.48
H -2.89 2.05 0.03
H -1.75 2.44 -1.28
H -2.90 1.11 -1.47
H -0.80 -0.80 -1.55
H 1.47 0.90 -0.91
H 1.47 -0.67 -1.70

Saddle point (Å), 50 kcal/mol above the start
C 3.56 -0.37 0.57
O 2.39 -0.24 1.37
C 1.29 -0.73 0.81
C 0.24 -1.40 1.09
C -1.05 -1.53 0.56
C -1.97 -0.32 0.66
C -1.29 0.76 -0.22
C -2.29 1.65 -0.94
N -0.46 0.02 -1.20
C 0.85 0.15 -0.95
H 4.38 -0.01 1.18
H 3.49 0.22 -0.34
H 3.73 -1.42 0.31
H -1.50 -2.52 0.54
H -2.94 -0.58 0.23
H -2.14 0.03 1.68
H -0.65 1.38 0.41
H -2.95 2.15 -0.22
H -1.79 2.41 -1.52
H -2.91 1.05 -1.61
H -0.73 -1.23 -0.64
H 1.19 1.06 -0.47
H 1.52 -0.31 -1.66

Product (Å), +6 kcal/mol from the start
C 3.56 -0.53 1.71
O 2.31 -0.36 2.39
C 1.29 -0.77 1.69
C 0.33 -1.16 1.08
C -0.86 -1.57 0.33
C -1.85 -0.42 0.09
C -1.23 0.76 -0.65
C -2.27 1.84 -0.92
N -0.72 0.29 -1.93
C 0.52 0.46 -2.14
H 4.33 -0.16 2.39
H 3.57 0.05 0.79
H 3.72 -1.58 1.49
H -1.37 -2.37 0.86
H -2.69 -0.79 -0.48
H -2.22 -0.06 1.05
H -0.42 1.18 -0.04
H -2.71 2.18 0.02
H -1.82 2.69 -1.42
H -3.07 1.45 -1.55
H -0.55 -1.97 -0.64
H 1.19 0.92 -1.41
H 0.95 0.12 -3.08

Changing bonds at start, saddle and product (Å; atoms numbered as listed): C3–C10 1.53, 2.01, 4.10; N9–H21 1.01, 1.40, 2.61; C5–H21 2.64, 1.27, 1.09


O=C1OC12CN=N2 → O=C1CN=N1.[C-]#[O+] (retro-[2+1] cycloaddition)

Start (Å)
O 1.02 -1.96 -1.61
C 0.29 -1.17 -1.13
O -0.77 -0.42 -1.47
C -0.24 -0.32 -0.08
C 0.17 0.93 0.65
N -0.61 0.31 1.76
N -1.03 -0.68 1.08
H -0.30 1.84 0.29
H 1.22 1.09 0.87

Saddle point (Å), 20 kcal/mol above the start
O 0.60 -1.66 -2.10
C 0.23 -0.98 -1.27
O -0.67 0.67 -1.53
C -0.36 0.07 -0.41
C 0.39 0.63 0.82
N -0.68 -0.03 1.61
N -1.34 -0.47 0.63
H 0.31 1.72 0.87
H 1.40 0.31 1.05

Product (Å), -24 kcal/mol from the start
O 0.87 -2.73 -2.06
C 0.84 -1.91 -1.29
O -0.93 1.12 -1.43
C -0.73 0.74 -0.33
C 0.29 0.91 0.80
N -0.63 -0.04 1.51
N -1.47 -0.19 0.57
H 0.35 1.89 1.27
H 1.28 0.48 0.63

Changing bonds at start, saddle and product (Å; atoms numbered as listed): C2–O3 1.34, 1.90, 3.51; C2–C4 1.44, 1.47, 3.22


C/C=C(\C)C(ON)C(C)=O → CC/C(C)=C/C(C)=O.N=O

Start (Å)
C 1.69 -1.33 2.22
C 0.69 -0.38 1.64
C 0.33 -0.25 0.36
C 0.90 -1.04 -0.79
C -0.74 0.74 -0.02
O -0.26 1.72 -0.94
N 0.72 2.58 -0.36
C -1.93 0.04 -0.67
C -2.20 0.30 -2.12
O -2.61 -0.70 0.01
H 1.19 -2.04 2.87
H 2.23 -1.89 1.46
H 2.42 -0.79 2.83
H 0.19 0.26 2.36
H 1.78 -1.61 -0.51
H 0.15 -1.74 -1.18
H 1.17 -0.37 -1.61
H -1.11 1.24 0.89
H 0.25 3.05 0.41
H 1.41 1.97 0.08
H -2.41 1.35 -2.28
H -3.04 -0.31 -2.44
H -1.31 0.06 -2.71

Saddle point (Å), 45 kcal/mol above the start
C 2.31 -0.45 1.56
C 0.94 0.15 1.35
C 0.01 -0.41 0.42
C 0.49 -1.42 -0.59
C -1.21 0.20 0.34
O -0.28 1.93 -0.66
N 0.73 2.31 0.03
C -2.32 -0.12 -0.61
C -2.08 0.05 -2.08
O -3.40 -0.42 -0.16
H 2.23 -1.40 2.11
H 2.82 -0.64 0.62
H 2.93 0.22 2.15
H 0.49 0.58 2.23
H 1.06 -2.21 -0.09
H -0.33 -1.89 -1.11
H 1.15 -0.96 -1.33
H -1.52 0.83 1.17
H 0.39 2.87 0.83
H 1.18 1.28 0.63
H -2.16 1.11 -2.30
H -2.85 -0.49 -2.63
H -1.09 -0.26 -2.39

Product (Å), +22 kcal/mol from the start
C 1.88 -0.83 2.13
C 1.33 0.31 1.28
C 0.30 -0.15 0.28
C 0.86 -0.86 -0.93
C -1.00 0.03 0.54
O -0.31 2.69 -2.04
N 0.29 2.57 -0.99
C -2.18 -0.40 -0.27
C -2.23 -0.13 -1.75
O -3.14 -0.88 0.30
H 1.07 -1.31 2.69
H 2.35 -1.60 1.51
H 2.62 -0.46 2.83
H 0.88 1.06 1.93
H 1.70 -1.48 -0.63
H 0.13 -1.50 -1.42
H 1.23 -0.13 -1.65
H -1.28 0.47 1.49
H -0.38 2.76 -0.20
H 2.15 0.79 0.74
H -2.64 0.87 -1.88
H -2.90 -0.84 -2.23
H -1.25 -0.14 -2.23

Bond lengths, start to saddle to product (Å; atoms in order): C5–O6 1.43, 2.20, 3.76; N7–H20 1.02, 1.27, 3.10; C2–H20 2.90, 1.36, 1.09